Lowest calculated barriers found (gas phase, no zero-point energy; products apart; closed-shell steps only; from a machine-learned potential, ±0.5 kcal/mol)

{"reactant": "CNOCCCBr", "reactions_kcal_mol": [{"product": "C=N.OCCCBr", "reaction_energy": -17, "barrier": 59}, {"product": "Br.C=CCONC", "reaction_energy": 23, "barrier": 60, "type": "loss of hydrogen bromide"}, {"product": "CN.O=CCCBr", "reaction_energy": -24, "barrier": 73, "type": "loss of methylamine"}]}